[1,3] hydrogen shift, calculated (gas phase, electronic energies; closed-shell steps only; from a machine-learned potential, ±0.6 kcal/mol)

(reaction energy; kcal/mol)
CC(=O)Cc1ccc(N)o1 | C/C(O)=C\c1ccc(N)o1 | 8
CC1CNNC1=N | CC1=C(N)NNC1 | 8
O=[N+]([O-])Nc1ccc(-c2ccccc2)o1 | [O-]/[N+](O)=N\c1ccc(-c2ccccc2)o1 | 4
O=C(O)CCC(=O)OCS | O=C(CC=C(O)O)OCS | 22
O=C(CCF)OC[SiH3] | O/C(=C\CF)OC[SiH3] | 25
C=CCCC(=O)OCC(=C)C | C=CC/C=C(\O)OCC(=C)C | 26